Loss of ammonia, calculated barrier and reaction energy (gas phase, electronic energies; products apart; closed-shell steps only; from a machine-learned potential)

barrier, reaction energy in kcal/mol
CC#CC(N)(O)CS → CC#CC(=O)CS.N: 42.0 ± 0.6, 9.1 ± 0.6
NC(=O)C(N)(O)CB(O)O → N.NC(=O)C(=O)CB(O)O: 37.8 ± 0.7, 9.1 ± 0.7
CC(N)(O)B(O)O → CC(=O)B(O)O.N: 38.8 ± 0.5, 8.9 ± 0.5
CC(N)(O)C=O → CC(=O)C=O.N: 39.7 ± 0.4, 12.7 ± 0.4
C#CCC(N)(O)CN → C#CCC(=O)CN.N: 37.3 ± 0.6, 12.3 ± 0.6
CCC(N)(O)CC(F)F → C/C=C(\O)CC(F)F.N: 82.1 ± 0.6, 17.2 ± 0.6
C#CCCC(N)(O)P(C)C → C#CCCC(=O)P(C)C.N: 38.2 ± 0.7, 6.3 ± 0.7
N#Cc1ccc(CC(N)(O)CO)cc1 → N.N#Cc1ccc(CC(=O)CO)cc1: 38.2 ± 1.0, 10.3 ± 1.0
CN(N)CCON → C=NCCON.N: 74.0 ± 0.5, -9.4 ± 0.5
NC(O)(CCF)c1cccs1 → N.O=C(CCF)c1cccs1: 37.4 ± 0.8, 6.3 ± 0.8
CC(=O)C[C@@](N)(O)C[C@@H]1CO1 → CC(=O)/C=C(\O)CC1CO1.N: 72.1 ± 0.8, 9.4 ± 0.8
NCCC(N)O → N.NC/C=C\O: 70.7 ± 0.4, 17.2 ± 0.4
COCCC(N)(O)CN → COCCC(=O)CN.N: 41.0 ± 0.6, 10.4 ± 0.6
COC(=O)C(N)(O)CCC(=O)O → COC(=O)C(=O)CCC(=O)O.N: 39.0 ± 0.8, 11.9 ± 0.8
CC(N)(O)c1ccc(N)cc1 → CC(=O)c1ccc(N)cc1.N: 39.1 ± 0.8, 2.2 ± 0.8